Partners for C=C(C)[Si](C)(C)C: lowest computed barriers found (gas phase, no zero-point energy; reactants and products apart; machine-learned potential, ±0.7 kcal/mol)

vinyl alcohol: C=C(CCCO)[Si](C)(C)C, barrier 37.6 kcal/mol, ΔE -18.6 kcal/mol
methylborane: BC(C)(CC)[Si](C)(C)C, barrier 16.1 kcal/mol, ΔE -22.2 kcal/mol
hydrogen fluoride: C=CC.C[Si](C)(C)F, barrier 36.1 kcal/mol, ΔE -36.3 kcal/mol
furan: C[C@]1([Si](C)(C)C)C[C@H]2C=C[C@@H]1O2, barrier 24.0 kcal/mol, ΔE -9.2 kcal/mol
nitrone: CN1CCC(C)([Si](C)(C)C)O1, barrier 10.6 kcal/mol, ΔE -29.3 kcal/mol
imidazole: C[C@]1([Si](C)(C)C)C[C@H]2N=C[C@@H]1N2, barrier 27.7 kcal/mol, ΔE -2.4 kcal/mol